Easiest reactions found, calculated (gas phase, electronic energies; reactants and products apart; closed-shell steps only; machine-learned potential)

C[SiH2]N(C)C.C[Si](C)(O)NS
→ CN(C)[SiH](C)O[Si](C)(C)NS.[H][H]: barrier 134 ± 3 kJ/mol, ΔE = -122 ± 3 kJ/mol
→ C[SiH2]N(C)C.C[Si](C)(O)[NH2+][S-]: barrier 186 ± 3 kJ/mol, ΔE = 48 ± 3 kJ/mol
→ C.CN(C)[SiH2]SN[Si](C)(C)O: barrier 202 ± 3 kJ/mol, ΔE = -75 ± 3 kJ/mol
→ CN(C)[SiH2]CS.C[Si](C)(N)O: barrier 317 ± 3 kJ/mol, ΔE = -43 ± 3 kJ/mol

* * *

C=C(C)[C@@](O)(OC)[C@H](C)P
→ C=O.CC(C)=C(O)C(C)P: barrier 201 ± 3 kJ/mol, ΔE = 62 ± 3 kJ/mol  (loss of formaldehyde)
→ CO[C@@]1(O)[C@H](C)PC1(C)C: barrier 211 ± 9 kJ/mol, ΔE = -39 ± 3 kJ/mol
→ CO[C@]1([C@H](C)P)OC1(C)C: barrier 294 ± 3 kJ/mol, ΔE = 39 ± 3 kJ/mol
→ C=C(C)C(=O)OC.CCP: barrier 318 ± 3 kJ/mol, ΔE = -19 ± 3 kJ/mol
→ C=C(C)/C(OC)=C(\C)P.O: barrier 333 ± 3 kJ/mol, ΔE = 67 ± 3 kJ/mol  (loss of water)

* * *

COCS[C@@](C)(Br)C[C@H](C)S
→ Br.COCS/C(C)=C\C(C)S: barrier 155 ± 3 kJ/mol, ΔE = 74 ± 3 kJ/mol  (loss of hydrogen bromide)
→ C=CCC(C)(Br)SCOC.S: barrier 285 ± 4 kJ/mol, ΔE = 91 ± 3 kJ/mol  (loss of hydrogen sulfide)
→ C/C=C/C(C)(Br)SCOC.S: barrier 306 ± 3 kJ/mol, ΔE = 88 ± 3 kJ/mol  (loss of hydrogen sulfide)
→ C/C=C\C(C)(Br)SCOC.S: barrier 322 ± 3 kJ/mol, ΔE = 105 ± 3 kJ/mol  (loss of hydrogen sulfide)

* * *

CC(=O)C(S)CF
→ C=C(S)C(C)=O.F: barrier 254 ± 2 kJ/mol, ΔE = 36 ± 2 kJ/mol  (loss of hydrogen fluoride)
→ C/C(O)=C(\S)CF: barrier 270 ± 2 kJ/mol, ΔE = 37 ± 2 kJ/mol  ([1,3] hydrogen shift)
→ C=C(O)C(S)CF: barrier 304 ± 2 kJ/mol, ΔE = 53 ± 2 kJ/mol  ([1,3] hydrogen shift)
→ C.O=C1SC1CF: barrier 305 ± 2 kJ/mol, ΔE = 108 ± 2 kJ/mol  (loss of methane)
→ CC=O.FCC=S: barrier 324 ± 9 kJ/mol, ΔE = 132 ± 2 kJ/mol  (loss of acetaldehyde)